Lowest calculated barriers found (gas phase, no zero-point energy; products apart; closed-shell steps only; machine-learned potential, ±0.9 kcal/mol)

reaction, barrier, reaction energy (kcal/mol)
COCc1cccc(OOC)c1 >> C=O.COCC1=CC=CC(=O)C1  21  -29
CSc1cccc(CC(C)(C)C)c1 >> CSC1=CCC=C2CC(C)(C)CC21  100  19
CC(C)Cc1cccc(OS(C)(=O)=O)c1 >> C=S(=O)(O)Oc1cccc(CC(C)C)c1  69  49
CC(=O)Oc1cccc(CB(O)O)c1 >> C=C(O)Oc1cccc(CB(O)O)c1  77  28
Cc1cccc(C=O)c1 >> CC1=CC(=C=O)C=CC1  96  31
[N-]=[N+]=NC(=O)c1cccc(CO)c1 >> N#N.O=C=Nc1cccc(CO)c1  32  -53
[N-]=[N+]=NC(=O)c1cccc(CO)c1 >> [N-]=[N+]=NC1C(=C=O)C=CC=C1CO  56  48
O=C(O)c1cccc(C[SiH3])c1 >> O=C=O.[SiH3]Cc1ccccc1  74  -2
O=C(O)c1cccc(C[SiH3])c1 >> OC1=C2C=CC=C(C[SiH2]O1)C2  87  27
O=[N+]([O-])c1cccc(CC(F)(F)F)c1 >> O=NOc1cccc(CC(F)(F)F)c1  65  1